Computed reactant, transition state and product (electronic energies, gas phase; ±9 kJ/mol)

N=C[C@@]1(C=C=S)ON[C@H]1O → N=C/C(=C/C#[S+])C(O)N[O-] (ring opening)

16
reactant, positions in Å
N 0.0 -2.5 -0.4
C 0.4 -1.6 0.4
C -0.2 -0.2 0.4
C -1.6 -0.1 -0.0
C -2.0 0.7 -1.0
S -2.5 1.5 -2.2
O 0.0 0.4 1.7
N 1.3 1.0 1.2
C 0.8 0.9 -0.1
O 1.8 0.5 -1.1
H -0.7 -2.2 -1.0
H 1.2 -1.8 1.1
H -2.3 -0.7 0.5
H 1.3 2.0 1.6
H 0.3 1.8 -0.5
H 2.3 -0.2 -0.7

16
transition state, 135 kJ/mol above the reactant
N -0.6 -2.8 -0.2
C 0.2 -1.8 -0.1
C -0.1 -0.4 -0.1
C -1.4 0.1 -0.1
C -1.7 1.3 -0.5
S -2.2 2.7 -1.0
O 0.7 0.5 1.8
N 0.9 1.5 0.8
C 1.0 0.6 -0.4
O 2.3 0.1 -0.4
H -1.6 -2.5 -0.3
H 1.2 -2.1 0.0
H -2.2 -0.6 0.1
H 0.1 2.1 0.8
H 0.9 1.2 -1.3
H 2.5 -0.2 0.5

16
product, +56 kJ/mol relative to the reactant
N -0.8 -2.6 0.2
C -0.0 -1.6 0.3
C -0.2 -0.3 -0.3
C -1.5 0.1 -0.7
C -1.7 1.3 -1.3
S -2.0 2.7 -2.0
O 1.8 0.3 2.0
N 1.0 1.0 1.3
C 0.9 0.7 -0.2
O 2.2 0.2 -0.6
H -1.6 -2.4 -0.5
H 0.8 -1.7 1.0
H -2.3 -0.5 -0.6
H 0.1 1.2 1.7
H 0.7 1.6 -0.7
H 2.6 -0.1 0.2

Changing bonds at start, saddle and product (Å; atoms numbered as listed): C3–O7 1.45, 2.21, 3.08